Easiest reactions found, calculated (gas phase, no zero-point energy; from a machine-learned potential)

# CC1CC[B-]2(C)C[S+]12
  CB1CCCC(C)S1   ΔE = -22 ± 1 kcal/mol, activation energy 47 ± 1 kcal/mol
  CCB1CCC(C)S1   ΔE = -20 ± 1 kcal/mol, activation energy 51 ± 1 kcal/mol
  CCCCB1CCS1   ΔE = -1 ± 1 kcal/mol, activation energy 80 ± 2 kcal/mol
  C=C[B-]1(C)C[S+]1CC   ΔE = 18 ± 1 kcal/mol, activation energy 92 ± 1 kcal/mol